Calculated relative energies of isomers, kcal/mol (gas phase, electronic energies; best shapes found; machine-learned potential, ±0.6 kcal/mol)

CC(C(=O)[O-])P(C)C  0
C/C(=C(\[O-])O)P(C)C  18
C/C=C(\[O-])OP(C)C  20
C/C=C(/[O-])OP(C)C  21
CO/C([O-])=C/P(C)C  29

CCCC(=O)OCCl  0
CC/C=C(/O)OCCl  26
CC/C=C(\O)OCCl  26

CC1=C[C@](C)([C@H](C)C=C=N)O1  0
CC#C[C@@](C)(O)[C@H](C)C=C=N  4
C/C=C1/O[C@@]1(C)[C@H](C)C=C=N  9
C/C=C1\[C@@](C)(O)[C@]1(C)C=C=N  11

CC1CC2=C1NC(=O)N2C  0
C/N=C1\OC=N[C@@]12C[C@@H]2C  3
C/N=C1\CC(C)\C1=N\C=O  14
C/N=C1\C[C@@H]2C[C@]12/N=C\O  21

CC(C(=O)[O-])C1CC1  0
C/C(=C(\[O-])O)C1CC1  25
[CH2-][C@@H]1COC(=O)[C@H]1C  38
[CH2-][C@@H]1COC(=O)[C@@H]1C  39
CC1[CH-]CCOC1=O  45
[CH2-]C[C@@H]1OC(=O)[C@H]1C  57

C=C1[C@@H](C)C(N)=C[C@H]1CN  0
C[C@@]12C[C@@H]1[C@H](CN)C=C2N  6
C=C(CC)C(C=C=N)CN  26
C=C1[C-](C)C([NH3+])=CC1CN  64

C[C@@]1(N)CCO[C@@H]1N  0
CC(N)(CN)CC=O  5
CC1(N)CCONC1  36
CC1(N)CC[NH+]([O-])C1  49
CCONCC(C)=N  50
C=CC(C)(N)CNO  52

C=C(C)C(C)C(=O)[O-]  0
C=C(C)/C(C)=C(/[O-])O  18
C=C(C)O/C([O-])=C/C  33
C=C(C)O/C([O-])=C\C  35

C=C1C(NC)=C(C)/C1=N/C  0
C=C=C(NC)C(C)=C=NC  22
C=C/C(NC)=C(/C)[C]N=C  26

CC1(C)C(=N)CN1O  0
C[C@@]12C[C@]1(N)CN2O  15
CN(O)C1(C)CC1=N  21